Calculated start, saddle point and product (gas phase, no zero-point energy; ±0.4 kcal/mol)

C=C(S)NCC → C=C([S-])[NH2+]CC ([1,3] hydrogen shift)

15
reactant, positions in Å
C 0.288 -2.539 -0.480
C -0.347 -1.359 -0.513
S -1.602 -1.087 -1.728
N -0.111 -0.314 0.382
C 0.254 1.000 -0.147
C 0.315 2.009 0.982
H 1.140 -2.683 0.171
H -0.052 -3.368 -1.077
H -2.455 -0.472 -0.899
H 0.541 -0.614 1.095
H 1.214 0.960 -0.675
H -0.501 1.289 -0.874
H 1.063 1.726 1.723
H -0.648 2.077 1.483
H 0.581 2.993 0.600

15
transition state, 29.1 kcal/mol above the reactant
C 0.545 -2.139 -1.049
C -0.527 -1.424 -0.704
S -2.193 -1.358 -1.198
N -0.483 -0.362 0.327
C 0.340 0.807 -0.017
C 0.191 1.886 1.034
H 1.501 -1.968 -0.574
H 0.478 -2.900 -1.809
H -1.775 -0.321 0.006
H -0.235 -0.736 1.239
H 1.383 0.502 -0.128
H -0.011 1.147 -0.990
H 0.524 1.533 2.010
H -0.848 2.199 1.119
H 0.792 2.754 0.770

15
product, +15.0 kcal/mol relative to the reactant
C 0.480 -2.364 -0.688
C -0.529 -1.473 -0.700
S -1.935 -1.239 -1.607
N -0.376 -0.386 0.355
C 0.198 0.876 -0.193
C 0.107 1.999 0.816
H 1.295 -2.298 0.023
H 0.489 -3.168 -1.404
H -1.333 -0.209 0.663
H 0.178 -0.719 1.142
H 1.224 0.648 -0.471
H -0.378 1.074 -1.093
H 0.649 1.765 1.732
H -0.931 2.214 1.069
H 0.541 2.902 0.393

Changing bonds at start, saddle and product (Å; atoms numbered as listed): S3–H9 1.34, 1.64, 2.56; N4–H9 2.68, 1.33, 1.02